Easiest reactions found, calculated (gas phase, no zero-point energy; products apart; from a machine-learned potential)

Reactions of CC[C@]1(C=O)SS[C@H]1N

| product | barrier (kJ/mol) | reaction energy (kJ/mol) | kind |
|---|---|---|---|
| CCC(C=[NH2+])(C=O)S[S-] | 99 ± 3 | +42 ± 3 | ring opening |
| CCC(C=N)(C=O)SS | 140 ± 9 | +22 ± 3 |  |


Reactions of CO[C@H]1OC(=O)C[C@@H]1C

| product | barrier (kJ/mol) | reaction energy (kJ/mol) | kind |
|---|---|---|---|
| COC(=O)CC(C)C=O | 217 ± 2 | +19 ± 2 |  |
| COC(=O)C(C)CC=O | 296 ± 2 | +19 ± 2 |  |
| CO[C@@H](O)[C@@H](C)C=C=O | 328 ± 2 | +129 ± 2 |  |
| C=CC(OC)OC(=C)O | 359 ± 2 | +203 ± 2 |  |
| C.CC1CC(=O)OC1=O | 447 ± 2 | -39 ± 2 | loss of methane |


Reactions of CP/C=C/N=C(\O)F

| product | barrier (kJ/mol) | reaction energy (kJ/mol) | kind |
|---|---|---|---|
| CPC/C=N\C(=O)F | 99 ± 2 | -53 ± 2 | [1,5] hydrogen shift |